Computed reactions and their energies (electronic energies, gas phase; reactants and products apart; closed-shell steps only; from a machine-learned potential)

reaction, reaction energy (eV)
O=C(F)C1=CNO1 >> N=CC(=O)C(=O)F  -2.25 ± 0.02
O=C(F)C1=CNO1 >> O=C(F)C1[C]NO1  1.37 ± 0.02
CCC1(/C=C(\O)S)CC1 >> CCC(=CC(=O)S)CC  -1.11 ± 0.03
CCC1(/C=C(\O)S)CC1 >> CCC1(C=C=S)CC1.O  0.69 ± 0.03
CCC1(/C=C(\O)S)CC1 >> CCC1(C=C=O)CC1.S  0.62 ± 0.03
CCC1(/C=C(\O)S)CC1 >> C=C/C(=C\C(O)S)CC  -0.15 ± 0.03
CCC1(/C=C(\O)S)CC1 >> CC.O=C(S)C=C1CC1  0.66 ± 0.03
CCC1(/C=C(\O)S)CC1 >> C=C.OC(S)C=C1CC1  1.83 ± 0.03
NC1=NCSC1 >> N=C1CSCN1  0.26 ± 0.02
NC1=NCSC1 >> C=N/C(N)=C\S  1.22 ± 0.02
NC1=NCSC1 >> C=NC(N)C=S  1.54 ± 0.02
NC1=NCSC1 >> C=C(N)/N=C\S  0.98 ± 0.02
NC1=NCSC1 >> N=C1CSC=N1.[H][H]  1.35 ± 0.02
NC1=NCSC1 >> CSCN=C=N  0.92 ± 0.02
CC(N)(O)C#CCOBr >> CC(=O)C#CCOBr.N  0.31 ± 0.03
CC(N)(O)C#CCOBr >> C#CCOBr.CC(N)=O  -0.06 ± 0.03
CC(N)(O)C#CCOBr >> CC1(O)[C-]=C(COBr)[NH2+]1  1.92 ± 0.03
CC(N)(O)C#CCOBr >> CC(=N)C#CCOBr.O  0.39 ± 0.03
CC(N)(O)C#CCOBr >> CC(N)=C=C(O)COBr  -0.15 ± 0.03
CCCC(C)(CC)OC >> C=C(CC)CCC.CO  0.74 ± 0.02
CCCC(C)(CC)OC >> CC/C=C(\C)CC.CO  0.71 ± 0.02
CCCC(C)(CC)OC >> C.CC/C=C(\CC)OC  0.71 ± 0.02
CCCC(C)(CC)OC >> C=C(CC)OC.CCC  0.77 ± 0.02
C/C=N\C(=O)S.CONCC#N >> C/C=N\C(=S)OC(=N)CNOC  0.11 ± 0.04
C/C=N\C(=O)S.CONCC#N >> CON[C@@H](C#N)[C@H](C)/N=C(\O)S  -0.55 ± 0.04
C/C(O)=C\Br.OC(S)OCF >> CC(=O)CBr.OC(S)OCF  -0.47 ± 0.03
C/C(O)=C\Br.OC(S)OCF >> C[C@@H](O)[C@@H](Br)S[C@@H](O)OCF  -0.91 ± 0.03
C/C(O)=C\Br.OC(S)OCF >> C[C@@H](O)[C@@H](Br)O[C@H](S)OCF  -0.68 ± 0.03
CC(C)C(=C=O)[SiH2]N >> CC(C)C#CO[SiH2]N  0.45 ± 0.02
CC(C)C(=C=O)[SiH2]N >> CC(C)C=C=O.N=[SiH2]  2.67 ± 0.03
CC(C)C(=C=O)[SiH2]N >> C=CC.N[SiH2]C#CO  2.37 ± 0.02
CC(C)C(=C=O)[SiH2]N >> C[C@@H]1C[C@@]1(C=O)[SiH2]N  0.51 ± 0.02
CC(C)C(=C=O)[SiH2]N >> C[C@@H]1CC(=O)[C@@H]1[SiH2]N  0.23 ± 0.02
CCC1(C=S)CCO1 >> CC[C@@]12CCO[C@@H]1S2  -1.00 ± 0.03
CCC1(C=S)CCO1 >> CC/C(=C/S)CC=O  -0.78 ± 0.02
CCC1(C=S)CCO1 >> CCC(=C=S)CCO  -0.29 ± 0.02
C1=COCNN1.C=N/C=C/C#N >> N#C/C=C/NCC1C=NNCO1  -1.40 ± 0.04
C=N[C@@]1(C)S[C@@H](C)[C@H]1C >> CC1=NCS[C@@H](C)[C@H]1C  -0.70 ± 0.03
C=N[C@@]1(C)S[C@@H](C)[C@H]1C >> C=CC(C)S/C(C)=N/C  0.16 ± 0.03
CC[C@@](C)(ON)[C@@H](O)OC >> CCC(C)(C=O)ON.CO  0.70 ± 0.03
CC[C@@](C)(ON)[C@@H](O)OC >> CCC(C)ON.COC=O  0.14 ± 0.03